Isomers, calculated energies in kcal/mol (gas phase, no zero-point energy; best shapes found; machine-learned potential, ±0.8 kcal/mol)

isomer,energy
CC(C)(F)[C@H]1C(=O)CC[C@@H]1Cl,0.0
CC(C)(F)C1=C(O)CCC1Cl,4.9
CC(C)(F)[C@H]1C(O)=CC[C@@H]1Cl,9.0
CCC(Cl)C(=C=O)C(C)(C)F,21.2
CC(C)(F)CC(Cl)CC=C=O,23.0
C=C[C@H](Cl)[C@H](C=O)C(C)(C)F,27.7
C=C(O)C(C(=C)Cl)C(C)(C)F,32.1

isomer,energy
CNC(=S)NCCO,0.0
CNC1(S)NCCO1,15.8
C/N=C(/S)NCCO,18.7
C/N=C(\[S-])[NH2+]CCO,20.7
C[NH2+]/C([S-])=N/CCO,24.4